Loss of water, calculated reaction energy (gas phase, electronic energies; products apart; closed-shell steps only; from a machine-learned potential, ±0.6 kcal/mol)

reaction energy in kcal/mol
C=C(CS)O/C(CO)=N/O | C=C(CS)OC(=C)N=O.O | 27.6
C[C@H](O)N[C@@H]1CC1=O | C/C=N\C1CC1=O.O | 13.0
CN(O)C(C=N)NP | C/N=C(/C=N)NP.O | -33.0
CCNC(CO)C(C)(C)O | CCNC(CO)=C(C)C.O | 13.6
CC[C@H]1OCCC[C@@H]1O | CCC1=CCCCO1.O | 8.6
C/C(=N\N)[C@](O)(Cl)[C@H](C)N | CC(=N\N)/C(Cl)=C(/C)N.O | 12.8